Calculated reaction energies (electronic energies, gas phase; products apart; ±0.7 kcal/mol)

C=C[C@@H](C)[C@@H](C=N)[C@@H](C)SC
1. C/C=C/CN/C=C\C(C)SC; reaction energy 2.4 kcal/mol
2. CS[C@H](C)C1=CN[C@@H](C)[C@H]1C; reaction energy -17.5 kcal/mol

* * *

CC/C(O)=C(\Cl)C#N
1. CCC(=O)C(Cl)=C=N; reaction energy 16.6 kcal/mol
2. CC.N#CC(Cl)=C=O; reaction energy 30.4 kcal/mol